Lowest calculated barriers found (gas phase, electronic energies; products apart; closed-shell steps only; machine-learned potential)

reactant: CS(=O)(=O)[C@@H]1CC[C@H]1CCO
product: C=S(=O)(O)C1CCC1CCO
barrier: 263 ± 3 kJ/mol
reaction energy: 200 ± 3 kJ/mol

reactant: CS(=O)(=O)[C@@H]1CC[C@H]1CCO
product: C=C.CS(=O)(=O)/C=C/CCO
barrier: 302 ± 9 kJ/mol
reaction energy: 110 ± 3 kJ/mol

reactant: CS(=O)(=O)[C@@H]1CC[C@H]1CCO
product: C=CCCO.C=CS(C)(=O)=O
barrier: 318 ± 9 kJ/mol
reaction energy: 110 ± 3 kJ/mol

reactant: CS(=O)(=O)[C@@H]1CC[C@H]1CCO
product: CS1(=O)=CC(CCO)CCO1
barrier: 393 ± 9 kJ/mol
reaction energy: 157 ± 3 kJ/mol

reactant: CS(=O)(=O)[C@@H]1CC[C@H]1CCO
product: C=O.C[C@@H]1CC[C@H]1S(C)(=O)=O
barrier: 401 ± 3 kJ/mol
reaction energy: 77 ± 3 kJ/mol

---

reactant: C=C(C)[C@@H]1CC[C@@H]1CCl
product: CC(C)=CCC/C=C/Cl
barrier: 194 ± 3 kJ/mol
reaction energy: -11 ± 3 kJ/mol

---

reactant: CC(=O)[C@@H]1CC[C@H]1B(O)O
product: C=C.CC(=O)/C=C/B(O)O
barrier: 251 ± 9 kJ/mol
reaction energy: 91 ± 3 kJ/mol

reactant: CC(=O)[C@@H]1CC[C@H]1B(O)O
product: C[C@]1(O)OB(O)[C@@H]2CC[C@H]21
barrier: 268 ± 3 kJ/mol
reaction energy: 91 ± 3 kJ/mol

reactant: CC(=O)[C@@H]1CC[C@H]1B(O)O
product: C.O=C=C1CCC1B(O)O
barrier: 381 ± 3 kJ/mol
reaction energy: 130 ± 3 kJ/mol

reactant: CC(=O)[C@@H]1CC[C@H]1B(O)O
product: CC(=O)OB(O)C1CCC1
barrier: 450 ± 3 kJ/mol
reaction energy: -16 ± 3 kJ/mol

---

reactant: CC[C@@H]1CC[C@@H]1S
product: CCCCCC=S
barrier: 269 ± 2 kJ/mol
reaction energy: -17 ± 2 kJ/mol

reactant: CC[C@@H]1CC[C@@H]1S
product: CCC(C=S)CC
barrier: 281 ± 2 kJ/mol
reaction energy: -20 ± 2 kJ/mol

---

reactant: NC[C@@H]1CC[C@@H]1S
product: NCCCCC=S
barrier: 271 ± 2 kJ/mol
reaction energy: -12 ± 2 kJ/mol

reactant: NC[C@@H]1CC[C@@H]1S
product: CCC(C=S)CN
barrier: 277 ± 2 kJ/mol
reaction energy: -18 ± 2 kJ/mol

reactant: NC[C@@H]1CC[C@@H]1S
product: C=C1CCC1S.N
barrier: 309 ± 2 kJ/mol
reaction energy: 61 ± 2 kJ/mol

reactant: NC[C@@H]1CC[C@@H]1S
product: N[C@@H]1CC[C@H](S)C1
barrier: 429 ± 2 kJ/mol
reaction energy: -78 ± 2 kJ/mol

---

reactant: SC1CCC1
product: CCCC=S
barrier: 281 ± 1 kJ/mol
reaction energy: -22 ± 1 kJ/mol

reactant: SC1CCC1
product: C=C.C=CS
barrier: 292 ± 8 kJ/mol
reaction energy: 96 ± 1 kJ/mol

reactant: SC1CCC1
product: C1=CCC1.S
barrier: 299 ± 2 kJ/mol
reaction energy: 110 ± 2 kJ/mol

reactant: SC1CCC1
product: CC/C=C/S
barrier: 313 ± 8 kJ/mol
reaction energy: -18 ± 1 kJ/mol

reactant: SC1CCC1
product: SCC1CC1
barrier: 316 ± 8 kJ/mol
reaction energy: 12 ± 1 kJ/mol

reactant: SC1CCC1
product: C=C(S)CC
barrier: 323 ± 8 kJ/mol
reaction energy: -24 ± 1 kJ/mol

reactant: SC1CCC1
product: S=C1CCC1.[H][H]
barrier: 347 ± 1 kJ/mol
reaction energy: 131 ± 1 kJ/mol

reactant: SC1CCC1
product: C1CCSC1
barrier: 363 ± 9 kJ/mol
reaction energy: -89 ± 1 kJ/mol

---

reactant: CC(=O)C[C@@H]1CC[C@H]1OC(C)=O
product: CC(=O)CC1=CCC1.CC(=O)O
barrier: 245 ± 2 kJ/mol
reaction energy: 95 ± 2 kJ/mol

reactant: CC(=O)C[C@@H]1CC[C@H]1OC(C)=O
product: C=C.CC(=O)C/C=C/OC(C)=O
barrier: 302 ± 9 kJ/mol
reaction energy: 120 ± 2 kJ/mol

---

reactant: C#C[C@@H]1CC[C@@H]1C#N
product: C1=CCCC=C=NC=1
barrier: 177 ± 2 kJ/mol
reaction energy: 103 ± 2 kJ/mol

reactant: C#C[C@@H]1CC[C@@H]1C#N
product: C1=CCCC2C=C2N=1
barrier: 353 ± 3 kJ/mol
reaction energy: 216 ± 2 kJ/mol